Computed reactant, transition state and product (electronic energies, gas phase; machine-learned potential, ±3 kJ/mol)

C[C@]1(NN)C[C@@]1(N)Cl → CC1(NN)CC1=N.Cl (loss of hydrogen chloride)

18
reactant, positions in Å
C -0.10 1.15 -1.12
C 0.08 -0.15 -0.38
N 1.41 -0.68 -0.28
N 2.27 0.26 0.37
C -0.99 -1.22 -0.50
C -0.83 -0.46 0.78
N -1.84 0.48 1.12
Cl -0.14 -1.36 2.16
H -1.14 1.46 -1.13
H 0.50 1.93 -0.64
H 0.24 1.03 -2.15
H 1.75 -0.91 -1.20
H 2.90 -0.27 0.96
H 2.83 0.78 -0.30
H -1.86 -1.00 -1.09
H -0.64 -2.24 -0.50
H -2.62 0.01 1.55
H -1.48 1.16 1.76

18
transition state, 165 kJ/mol above the reactant
C -0.17 1.17 -1.46
C 0.04 -0.05 -0.60
N 1.37 -0.49 -0.31
N 2.03 0.46 0.52
C -1.02 -1.18 -0.60
C -0.88 -0.27 0.51
N -1.43 0.33 1.50
Cl -0.60 -2.25 2.41
H -1.22 1.44 -1.54
H 0.37 2.02 -1.04
H 0.21 0.97 -2.47
H 1.88 -0.68 -1.16
H 2.51 -0.06 1.25
H 2.72 0.99 0.00
H -1.90 -1.08 -1.22
H -0.65 -2.18 -0.41
H -2.00 -0.27 2.10
H -0.93 1.10 1.93

18
product, 76 kJ/mol relative to the reactant
C -0.21 1.18 -1.45
C 0.17 0.02 -0.57
N 1.56 -0.29 -0.41
N 2.25 0.80 0.20
C -0.76 -1.22 -0.52
C -0.65 -0.30 0.60
N -1.02 -0.05 1.78
Cl -3.03 -2.15 2.83
H -1.29 1.32 -1.48
H 0.24 2.10 -1.09
H 0.13 1.00 -2.47
H 1.96 -0.52 -1.31
H 3.02 0.42 0.73
H 2.64 1.43 -0.49
H -1.66 -1.18 -1.13
H -0.29 -2.18 -0.43
H -2.18 -1.21 2.47
H -0.56 0.78 2.15

Bond lengths, start to saddle to product (Å; atoms in order): C6–Cl8 1.79, 2.76, 3.75; N7–H17 1.01, 1.02, 1.77; Cl8–H17 2.90, 2.45, 1.32


C=C1C[C@H](S)[C@@]1(C)C#N → C/C(C#N)=C(\C)CC=S

18
reactant, positions in Å
C 1.93 0.78 -0.55
C 0.97 -0.08 -0.25
C 0.49 -1.40 -0.82
C -0.91 -1.07 -0.25
S -2.10 -0.49 -1.47
C -0.25 0.04 0.66
C -0.89 1.40 0.83
C 0.04 -0.56 1.97
N 0.24 -1.06 3.00
H 2.66 0.56 -1.32
H 2.01 1.73 -0.04
H 0.56 -1.54 -1.90
H 0.94 -2.25 -0.31
H -1.41 -1.86 0.30
H -1.26 0.29 -2.15
H -1.82 1.32 1.40
H -1.12 1.83 -0.14
H -0.22 2.06 1.36

18
transition state, 159 kJ/mol above the reactant
C 1.04 0.87 -1.18
C 0.92 -0.13 -0.19
C 0.64 -1.52 -0.64
C -0.84 -1.05 -0.43
S -1.68 -0.26 -1.69
C -0.09 0.05 0.85
C -0.71 1.39 1.11
C 0.01 -0.82 2.00
N 0.06 -1.52 2.92
H 1.73 0.64 -1.99
H 1.06 1.90 -0.85
H 0.93 -1.74 -1.66
H 0.90 -2.31 0.06
H -1.43 -1.71 0.20
H -0.08 0.70 -1.69
H -1.47 1.32 1.88
H -1.17 1.75 0.19
H 0.05 2.11 1.44

18
product, -43 kJ/mol relative to the reactant
C 0.31 1.06 -1.34
C 0.26 -0.00 -0.29
C 0.11 -1.41 -0.82
C -1.36 -1.69 -1.00
S -2.13 -1.72 -2.41
C 0.30 0.25 1.04
C 0.44 1.59 1.71
C 0.21 -0.87 1.94
N 0.13 -1.74 2.70
H 1.25 0.99 -1.89
H 0.20 2.06 -0.95
H 0.62 -1.50 -1.78
H 0.52 -2.13 -0.11
H -1.91 -1.83 -0.07
H -0.49 0.87 -2.07
H -0.46 1.81 2.29
H 0.59 2.38 0.99
H 1.28 1.58 2.40

Changing bonds at start, saddle and product (Å; atoms numbered as listed): C4–C6 1.58, 1.85, 3.26; S5–H15 1.34, 1.87, 3.09; C1–H15 3.60, 1.24, 1.09